Isomers, calculated energies in kcal/mol (electronic energies, gas phase; best shapes found; ±0.8 kcal/mol)

B/C=C(/OC)C(C)(Br)OCC  0.0
CCO[C@@]1(C)[CH-]B[Br+][C@@H]1OC  12.9
B[C@@H]1[C@@](Br)(OC)[C@@]1(C)OCC  14.1